Calculated relative energies of isomers, kJ/mol (gas phase, electronic energies; best shapes found; ±3 kJ/mol)

C/N=C(/O)CP(O)OC  0
C/N=C(/CO)P(O)OC  75
CN/C(=C/O)P(O)OC  78
CNC1(P(O)OC)CO1  128